Calculated barriers (electronic energies, gas phase; relative to separate molecules; ±0.6 kcal/mol)

CC(C)=C(Br)C(=O)CN

| product | barrier (kcal/mol) | kind |
|---|---|---|
| CC1(C)OC(CN)=C1Br | 50 | ring closure (ring of 4) |
| C=N.CC(C)C(Br)=C=O | 63 |  |

C=C=C1OS1.O/C=N\C(S)Cl

| product | barrier (kcal/mol) | kind |
|---|---|---|
| OC(C/C=C1/OS1)/N=C(/S)Cl | 31 | addition |